Calculated reactions (gas phase, no zero-point energy; relative to separate molecules; closed-shell steps only; machine-learned potential)

**N/N=C1/CNC(F)C1**
* F.N/N=C1\C=CNC1, barrier 40.5 ± 0.6 kcal/mol  (loss of hydrogen fluoride)
* F.N/N=C1\CC=NC1, barrier 41.0 ± 0.6 kcal/mol  (loss of hydrogen fluoride)
* F.N/N=C1\C[C]NC1, barrier 42.9 ± 0.6 kcal/mol  (loss of hydrogen fluoride)
* C=C(CC(N)F)N=N, barrier 76.5 ± 0.6 kcal/mol
* C=C(C/N=C\F)NN, barrier 77.7 ± 2.1 kcal/mol
* NN[C@@]12C[C@H](F)N1C2, barrier 94.6 ± 0.7 kcal/mol

---

**C=C(N)C(Br)C(=C)OCC**
* CCOC1=CC(=[NH2+])CC1.[Br-], barrier 45.7 ± 0.7 kcal/mol  (loss of bromide)
* C=C(OCC)C(Br)C(C)=N, barrier 66.9 ± 0.7 kcal/mol  ([1,3] hydrogen shift)
* C=C(/C=C(\C)N)/[O+]=C/C.[Br-], barrier 66.9 ± 2.1 kcal/mol  (loss of bromide)

---

**COC1=C(C)OC1Cl**
* CO/C(=C\Cl)C(C)=O, barrier 23.3 ± 0.6 kcal/mol  (ring opening)
* COC1=COC1(C)Cl, barrier 58.6 ± 0.6 kcal/mol  ([1,3] shift of a group)
* CC#COC.O=CCl, barrier 68.0 ± 0.6 kcal/mol  (retro-[2+2] cycloaddition)

---

**C#CC1=C(F)CN1**
* C#CC(=N)C(=C)F, barrier 30.9 ± 0.5 kcal/mol  (ring opening)
* C=C=C1NC=C1F, barrier 84.5 ± 0.6 kcal/mol  ([1,5] hydrogen shift)

---

**O=C(F)CC=S.PC1=NCC=C1**
* O=C(F)CCSN1CC=CC1=P, barrier 18.4 ± 0.8 kcal/mol  (addition)
* O=C(F)C[C@@H](S)[C@@H]1C=CN=C1P, barrier 19.9 ± 0.9 kcal/mol  (addition)
* OC(F)(CC=S)N1CC=CC1=P, barrier 22.0 ± 0.9 kcal/mol  (addition)
* F/C(=C/C=S)OC1CCN=C1P, barrier 33.3 ± 0.8 kcal/mol  (addition)
* O=C(F)CC(S)PC1=NCC=C1, barrier 40.4 ± 0.8 kcal/mol  (addition)

---

**CC1(O)C(F)=CC/C1=C/P**
* CC1=C(C=P)CC=C1F.O, barrier 45.9 ± 0.7 kcal/mol  (loss of water)
* C[C@@]12O[C@]1(CP)CC=C2F, barrier 68.9 ± 0.7 kcal/mol
* C.OC1=C(C=P)CC=C1F, barrier 69.2 ± 0.7 kcal/mol  (loss of methane)
* C[C@@]1(O)C(F)=CC[C@H]1C=P, barrier 70.6 ± 0.7 kcal/mol  ([1,3] hydrogen shift)
* C.O=C1C(F)=CC/C1=C/P, barrier 87.1 ± 0.7 kcal/mol  (loss of methane)

---

**CC(F)(CO)NN**
* C/C(CO)=N\N.F, barrier 27.1 ± 0.5 kcal/mol  (loss of hydrogen fluoride)
* C=C(CO)NN.F, barrier 44.4 ± 0.5 kcal/mol  (loss of hydrogen fluoride)
* C/C(=C\O)NN.F, barrier 83.7 ± 0.5 kcal/mol  (loss of hydrogen fluoride)
* CC(F)(C=O)NN.[H][H], barrier 102.9 ± 0.5 kcal/mol  (loss of hydrogen)
* C.N/N=C(\F)CO, barrier 103.8 ± 0.5 kcal/mol  (loss of methane)

---

**C=CC/N=C/P.CC1=NNN1Cl**
* C=CCNC(P)N1N=C(C)N1Cl, barrier 31.7 ± 0.8 kcal/mol  (addition)
* CC1=NN(C(C)C/N=C/P)N1Cl, barrier 46.7 ± 0.8 kcal/mol  (addition)

---

**CCP(C)/C(C)=C(\C)O**
* C/P=C(\C)C(C)O.C=C, barrier 60.0 ± 0.7 kcal/mol  (loss of ethylene)
* CCP(C)C(C)C(C)=O, barrier 60.6 ± 0.6 kcal/mol  ([1,3] hydrogen shift)
* C=C(O)/C(C)=P/C.CC, barrier 76.0 ± 0.6 kcal/mol  (loss of ethane)
* C.C=C(O)/C(C)=P/CC, barrier 76.2 ± 0.6 kcal/mol  (loss of methane)
* C.CCP(C)#CC(C)=O, barrier 77.7 ± 0.6 kcal/mol  (loss of methane)
* C=C=C(C)P(C)CC.O, barrier 83.3 ± 0.6 kcal/mol  (loss of water)
* C.CCP(C)C(C)=C=O, barrier 88.7 ± 0.6 kcal/mol  (loss of methane)

---

**N=C=CO[SiH2]Cl**
* N=C[CH-]/[O+]=[SiH]/Cl, barrier 41.2 ± 0.5 kcal/mol  ([1,4] hydrogen shift)
* N=C(C=O)[SiH2]Cl, barrier 45.6 ± 0.4 kcal/mol  ([1,3] shift of a group)
* Cl[SiH]1[NH2+][C-]=CO1, barrier 51.2 ± 2.0 kcal/mol
* Cl[SiH2]OC1C=N1, barrier 63.5 ± 0.4 kcal/mol

---

**COON=C(C)C**
* CC(C)=[N+]=O.C[O-], barrier 22.1 ± 2.1 kcal/mol  (dissociation)
* C=O.CC(C)N=O, barrier 27.5 ± 0.5 kcal/mol  (loss of formaldehyde)

---

**CC1(C)C=CC1F**
* CC(C)=C/C=C/F, barrier 32.6 ± 0.5 kcal/mol  (ring opening)
* CC1(C)[C@@H]2C(F)[C@H]21, barrier 70.5 ± 0.5 kcal/mol
* C[C@@]12C[C@@H]1C[C@@H]2F, barrier 81.7 ± 0.5 kcal/mol
* C.CC1=CC=C1F, barrier 96.4 ± 2.1 kcal/mol  (loss of methane)